[1,5] shift of a group: 6 computed examples (gas phase, electronic energies; closed-shell steps only)

(reaction energy, barrier; kcal/mol)
CO/C(=N/C=N)C(O)Cl>>COC(=C\O)/N=C\NCl  43 ± 1  51 ± 2
FC(F)(F)c1ccc(C2C=C2)cc1>>FC(F)(F)C12C=CC=C(C=C1)C=C2  36 ± 1  84 ± 1
CC(=O)CSC[N+](=O)[O-]>>C=[S+]CN([O-])OC(C)=O  47 ± 2  61 ± 1
C#CC(/C(C)=C/C)=C(\C)OC>>C#C/C(C(C)=O)=C(\C)C(C)C  -24 ± 1  50 ± 1
C=C/N=C1/NC1=C=O>>N=C1N=CCC1=C=O  -63 ± 1  22 ± 1
S=NC#CC1CO1>>C1=C=NSCOC=1  -20 ± 2  57 ± 2